Calculated reaction energies (gas phase, no zero-point energy; products apart; closed-shell steps only; from a machine-learned potential, ±0.6 kcal/mol)

C[C:1]1([SiH3])C=[CH:2]CC[NH:3][O:4]1>>C/[C:1]([SiH3])=C/[CH2:2]CC[N:3]=[O:4]
broken C1–O4, N3–H5; formed C2–H5
energy change 12.2 kcal/mol

C[C:1]1([SiH3])C=[CH:2]CC[NH:3][O:4]1>>C/[C:1]([SiH3])=C\[CH2:2]CC[N:3]=[O:4]
broken C1–O4, N3–H5; formed C2–H5
energy change 11.8 kcal/mol

CC1([SiH3])O[NH:4][CH2:3][CH2:2]C=[CH:1]1>>CC([SiH3])(O[N:4]=[CH2:3])[CH2:1]C=[CH2:2]
broken C2–C3, N4–H5; formed C1–H5
energy change 9.3 kcal/mol

CC1([SiH3])C=CC[CH2:1][NH:2][O:3]1>>CC([SiH3])(/C=C\C[CH:1]=[NH:2])[OH:3]
broken C1–H4, N2–O3; formed O3–H4
energy change -22.4 kcal/mol

[SiH3][C:2]1([CH3:1])C=C[CH2:3]CNO1>>[CH4:1].[SiH3][C:2]1=CC=[CH:3]CNO1
broken C1–C2, C3–H4; formed C1–H4
energy change 15.0 kcal/mol

CC1([SiH3])O[NH:3]CC[CH:2]=[CH:1]1>>C[C@@]1([SiH3])O[N:3]2CC[CH2:2][C@H:1]12
broken N3–H4; formed C1–N3, C2–H4
energy change 2.5 kcal/mol